Retro-[4+2] cycloaddition, calculated (gas phase, electronic energies; products apart; closed-shell steps only)

(barrier, reaction energy; kcal/mol)
- C=C(F)C1=C=C(C)CCO1 → C=C.C=C(F)C(=O)C#CC: 38.3 ± 0.7, 6.1 ± 0.7
- O[C@H]1N=CON[C@H]1F → N=CF.O=C/N=C/O: 27.5 ± 0.6, -23.0 ± 0.6
- [SiH3]C1=CSCCC1Cl → C=C.[SiH3]/C(C=S)=C\Cl: 57.3 ± 0.6, 46.7 ± 0.6
- C=C=C1CCSC(F)=N1 → C=C.C=C=C=NC(F)=S: 65.7 ± 0.7, 57.3 ± 0.6
- C1=CNC=NC1 → C#N.C=CC=N: 50.1 ± 0.5, 25.2 ± 0.4
- O=C1NC(Cl)C=C=C1Cl → ClC#C/C=C\Cl.N=C=O: 55.2 ± 0.6, 3.2 ± 0.6
- C=C1C=NCSC1(C)O → C=C=CN=C.CC(O)=S: 74.8 ± 0.7, 43.7 ± 0.7
- CCC1SC=CCC1(C)C → C=CC=S.CCC=C(C)C: 54.1 ± 0.7, 41.2 ± 0.7
- CC1=C=CCC(C)C1 → C=CC.C=CC#CC: 45.8 ± 0.4, 15.2 ± 0.3
- C[C@H](F)[C@]1(S)CN=CNC1 → C=C(S)C(C)F.C=NC=N: 64.2 ± 0.7, 42.4 ± 0.7